Isomers, calculated energies in kcal/mol (gas phase, electronic energies; best shapes found; ±0.6 kcal/mol)

| isomer | energy |
|---|---|
| C[C@]12CC(=O)[C@@]1(Cl)S2 | 0 |
| CC1=[S+]C(Cl)=C([O-])C1 | 8 |
| C=C(C)SC(Cl)=C=O | 8 |
| CC(=S)COC#CCl | 50 |

---

| isomer | energy |
|---|---|
| NC(=O)OCCC(O)(O)F | 0 |
| NC(=O)OC(O)(F)CCO | 8 |
| N[C@]1(O)OCC[C@@](O)(F)O1 | 17 |
| NC(O)(O)OCCC(=O)F | 19 |

---

| isomer | energy |
|---|---|
| CC(=N)OCC=N | 0 |
| C[C@H]1N[C@H](C=N)O1 | 21 |
| C/C=N\NCC=O | 22 |
| C/C=N/NCC=O | 22 |
| CC1NNC=CO1 | 23 |
| C=CNNCC=O | 32 |

---

| isomer | energy |
|---|---|
| C=C1[C@H](C(=O)[SiH3])CC[C@H]1NC | 0 |
| C=CC(=C(\O)[SiH3])/C(C)=C/NC | 11 |
| C=C[C@H]1C(=C)[C@@H](NC)O[C@@H]1[SiH3] | 12 |
| C=CC(C(=O)[SiH3])/C(C)=C/NC | 13 |
| C=C[C@@]1(C(=O)[SiH3])[C@@H](C)[C@H]1NC | 20 |
| C=C[C@H]1C(=[SiH2])O[C@H](NC)[C@H]1C | 26 |